Calculated reactions, lowest barriers found (gas phase, electronic energies; products apart; closed-shell steps only; machine-learned potential)

**CC#CC(C)(O)/N=C/C**
→ CC#N.CC=C=C(C)O: activation energy 176 ± 3 kJ/mol; ΔE 5 ± 3 kJ/mol
→ CC#CC(C)=O.CC=N: activation energy 177 ± 3 kJ/mol; ΔE 41 ± 3 kJ/mol
→ C=CN1/C(=C/C)C1(C)O: activation energy 242 ± 3 kJ/mol; ΔE 49 ± 3 kJ/mol
→ C#CC.C/C=N/C(C)=O: activation energy 272 ± 3 kJ/mol; ΔE 26 ± 3 kJ/mol
→ C=CNC(C)(O)C#CC: activation energy 293 ± 3 kJ/mol; ΔE 20 ± 3 kJ/mol
→ C.CC#CC(=O)/N=C/C: activation energy 363 ± 3 kJ/mol; ΔE 22 ± 3 kJ/mol
**CCC(=C=COC)CN**
→ C#CC(CC)CN.C=O: activation energy 223 ± 3 kJ/mol; ΔE 52 ± 3 kJ/mol
→ C=N.CCC#CCOC: activation energy 227 ± 3 kJ/mol; ΔE 107 ± 3 kJ/mol
→ C=C.COCC#CCN: activation energy 254 ± 3 kJ/mol; ΔE 130 ± 3 kJ/mol
→ CC/C(CN)=C(/C)C=O: activation energy 284 ± 3 kJ/mol; ΔE -140 ± 3 kJ/mol
→ C#C/C(=C/N)CC.CO: activation energy 303 ± 3 kJ/mol; ΔE 46 ± 3 kJ/mol
→ CCC1=CC(OC)NC1: activation energy 322 ± 3 kJ/mol; ΔE -116 ± 3 kJ/mol
→ C=N.CCC=C=COC: activation energy 431 ± 3 kJ/mol; ΔE 100 ± 3 kJ/mol
**CC1=NCON=C1**
→ C=N/C(C)=C\N=O: activation energy 136 ± 2 kJ/mol; ΔE 107 ± 2 kJ/mol
→ CC12CN1OC=N2: activation energy 188 ± 2 kJ/mol; ΔE 41 ± 2 kJ/mol
→ CC1=CNOC=N1: activation energy 206 ± 2 kJ/mol; ΔE 28 ± 2 kJ/mol
→ CC1=CN2OC2N1: activation energy 292 ± 2 kJ/mol; ΔE 55 ± 2 kJ/mol
→ C=C1C=NOCN1: activation energy 298 ± 2 kJ/mol; ΔE 19 ± 2 kJ/mol
→ CC1=NCON[C]1: activation energy 327 ± 2 kJ/mol; ΔE 149 ± 2 kJ/mol
**NCCO/N=C1\CN1**
→ C=N.[C-]#[N+]OCCN: activation energy 215 ± 2 kJ/mol; ΔE 92 ± 2 kJ/mol
→ NCCONC1=NC1: activation energy 326 ± 2 kJ/mol; ΔE 10 ± 2 kJ/mol
→ N=C(CCCN)N=O: activation energy 346 ± 9 kJ/mol; ΔE -99 ± 2 kJ/mol
**CC1=C=NC=C(Br)N1**
→ CC#C/N=C\C(=N)Br: activation energy 111 ± 3 kJ/mol; ΔE -25 ± 2 kJ/mol
→ Br.CC1=C=NC=C=N1: activation energy 153 ± 9 kJ/mol; ΔE 75 ± 3 kJ/mol
→ C[C@@H]1N=C(Br)[C@H]2N=C21: activation energy 288 ± 2 kJ/mol; ΔE 18 ± 2 kJ/mol
→ CC1=NC(Br)C=N[C]1: activation energy 293 ± 9 kJ/mol; ΔE 27 ± 2 kJ/mol
→ Cc1cncc(Br)n1: activation energy 297 ± 2 kJ/mol; ΔE -273 ± 2 kJ/mol
**CP(N)C(O)CN**
→ C=PC(O)CN.N: activation energy 260 ± 2 kJ/mol; ΔE 144 ± 2 kJ/mol
→ C.NCC([O-])=[PH]=[NH2+]: activation energy 279 ± 2 kJ/mol; ΔE 60 ± 2 kJ/mol
→ C=C(O)P(C)N.N: activation energy 284 ± 2 kJ/mol; ΔE 50 ± 2 kJ/mol
→ C/P=C(/O)CN.N: activation energy 288 ± 2 kJ/mol; ΔE 113 ± 2 kJ/mol
→ CP(N)/C=C/N.O: activation energy 295 ± 2 kJ/mol; ΔE 31 ± 2 kJ/mol
→ CPN.NCC=O: activation energy 350 ± 2 kJ/mol; ΔE 88 ± 2 kJ/mol
→ CN.CP(=[NH2+])=C[O-]: activation energy 382 ± 2 kJ/mol; ΔE 82 ± 2 kJ/mol